Lowest calculated barriers found (electronic energies, gas phase; relative to separate molecules; products apart, ions in contact; closed-shell steps only)

Reactions of C/C([C@H]1[BH2-][C@@H]1C)=[N+](\C)O

| product | barrier (kJ/mol) | reaction energy (kJ/mol) |
|---|---|---|
| CC1=[N+](C)[BH2-][C@H](C)[C@H]1O | 202 ± 9 | -271 ± 3 |

* * *

Reactions of CNC/C(=C\O)C(N)O

| product | barrier (kJ/mol) | reaction energy (kJ/mol) |
|---|---|---|
| C=C(C=O)C(N)O.CN | 121 ± 3 | 46 ± 3 |
| CNC/C(C=O)=C\O.N | 188 ± 3 | 22 ± 3 |
| CNC/C(C=N)=C\O.O | 211 ± 3 | 22 ± 3 |
| CNC[C@H](C=O)[C@H](N)O | 286 ± 3 | -16 ± 3 |
| CNC[C@@H]1[C@@H](O)N[C@H]1O | 317 ± 3 | 30 ± 3 |

* * *

Reactions of C=C=C(C)SC(=O)CCF

| product | barrier (kJ/mol) | reaction energy (kJ/mol) |
|---|---|---|
| CC#CCOC(=S)CCF | 195 ± 3 | 53 ± 3 |
| C=CC(C)=S.O=C=CCF | 200 ± 3 | 67 ± 3 |
| C=C=C(C)OC(=S)CCF | 229 ± 3 | 64 ± 3 |
| C=C=C=C.OC(=S)CCF | 262 ± 3 | 153 ± 3 |
| C=C=C(C)S/C(O)=C/CF | 286 ± 3 | 71 ± 3 |
| C#CC(C)=S.O=CCCF | 289 ± 3 | 138 ± 3 |
| C=C1OC(CCF)SC1=C | 297 ± 3 | -31 ± 3 |

* * *

Reactions of C[C@@H](CO)C(=S)O[C@H](C)O

| product | barrier (kJ/mol) | reaction energy (kJ/mol) |
|---|---|---|
| CC(CO)C(=O)S.CC=O | 92 ± 3 | 45 ± 3 |
| CC(=O)O.CC(C=S)CO | 260 ± 3 | 23 ± 3 |
| C/C(CO)=C(/S)OC(C)O | 275 ± 3 | 74 ± 3 |
| CC(=C=S)CO.CC(O)O | 327 ± 3 | 141 ± 3 |
| C=COC(=S)C(C)CO.O | 331 ± 3 | 100 ± 3 |

* * *

Reactions of C=C1ONC1=C=S.CN/C(N)=C\P

| product | barrier (kJ/mol) | reaction energy (kJ/mol) |
|---|---|---|
| CN[C@]1(N)C(=S)C2=C(C[C@@H]1P)ON2 | 114 ± 9 | -171 ± 4 |

* * *

Reactions of C#CN(C)[C@]1(CC)CC[C@@H]1C

| product | barrier (kJ/mol) | reaction energy (kJ/mol) |
|---|---|---|
| C/C=C1\CCC1C.C=C=NC | 218 ± 3 | 26 ± 3 |
| C=C=NC.CCC1=CCC1C | 226 ± 3 | 35 ± 3 |

* * *

Reactions of CC#CC(=O)ON

| product | barrier (kJ/mol) | reaction energy (kJ/mol) |
|---|---|---|
| CC=C=C=O.N=O | 248 ± 2 | 194 ± 2 |
| CC(=C=C=O)ON | 267 ± 2 | 26 ± 2 |
| C=C=C=C(O)ON | 269 ± 2 | 137 ± 2 |
| C/C=C1/NOC1=O | 356 ± 2 | -49 ± 2 |

* * *

Reactions of CN1CC=CS1.COC(O)CO

| product | barrier (kJ/mol) | reaction energy (kJ/mol) |
|---|---|---|
| CO[C@H](CO)O[C@@H]1CCN(C)S1 | 230 ± 4 | -44 ± 4 |
| CO[C@H](O)CO[C@@H]1CSN(C)C1 | 259 ± 4 | -38 ± 4 |
| CO[C@H](CO)O[C@@H]1CSN(C)C1 | 271 ± 4 | -36 ± 4 |

* * *

Reactions of COC1(C)C=C(C)C1=N

| product | barrier (kJ/mol) | reaction energy (kJ/mol) |
|---|---|---|
| CO/C(C)=C/C(C)=C=N | 151 ± 3 | 22 ± 3 |
| C=O.CC1=CC(C)C1=N | 211 ± 3 | 57 ± 3 |
| C=C1C=C(C)C1=N.CO | 295 ± 3 | 82 ± 3 |
| COC(C)/C=C(/C)C#N | 344 ± 3 | -84 ± 3 |
| C/C=C/C(C)(C#N)OC | 368 ± 3 | -61 ± 3 |

* * *

Reactions of CO[C@H]1C(=O)C[C@@H]1O

| product | barrier (kJ/mol) | reaction energy (kJ/mol) |
|---|---|---|
| CO/C=C(/O)CC=O | 147 ± 1 | -7 ± 1 |
| C=C(O)C(C=O)OC | 148 ± 1 | -7 ± 1 |
| C=C=O.CO/C=C/O | 204 ± 1 | 102 ± 1 |
| COC1C=CC1=O.O | 266 ± 1 | 61 ± 1 |
| COC(C=O)C(C)=O | 337 ± 1 | -50 ± 1 |

* * *

Reactions of CS/C(=C\S)CCS

| product | barrier (kJ/mol) | reaction energy (kJ/mol) |
|---|---|---|
| CSC1(CS)CCS1 | 192 ± 9 | -7 ± 2 |
| CS[C@H]1CCS[C@@H]1S | 220 ± 9 | -60 ± 2 |
| C.S=CC(=S)CCS | 245 ± 2 | 67 ± 2 |
| CSC(C=S)CCS | 260 ± 2 | 16 ± 2 |

* * *

Reactions of CO[C@H]1NCS[C@](N)(Br)O1

| product | barrier (kJ/mol) | reaction energy (kJ/mol) |
|---|---|---|
| COC1NCSC(=[NH2+])O1.[Br-] | 67 ± 3 | 15 ± 3 |